Calculated reaction energies (gas phase, no zero-point energy; relative to separate molecules; products apart, ions in contact; closed-shell steps only)

**OC[C@]12CO[C@H](CS1)S2**
1. OCC1(S)COC=CS1; ΔE +0.36 ± 0.03 eV
2. OCC1=COC(S)CS1; ΔE +0.40 ± 0.03 eV
3. OCC1=COC(CS)S1; ΔE +0.51 ± 0.03 eV
4. OCC1(CO)SC=CS1; ΔE +0.09 ± 0.03 eV
5. OCC1=[S+]C(C[S-])OC1; ΔE +2.66 ± 0.09 eV  (ring opening)
6. C=CS.O=CC(=S)CO; ΔE +1.55 ± 0.03 eV
7. O[C@]12CO[C@H](CS1)SC2; ΔE -0.10 ± 0.03 eV
**CNC=C(N)N.CS/C=C1\CS1**
1. C/N=C/C(N)(N)[C@H](SC)[C@H]1CS1; ΔE -1.50 ± 0.04 eV  (addition)
**C[C@H]1PCS[C@@]1(C)C=O**
1. C=P[C@H](C)[C@@](C)(S)C=O; ΔE +1.00 ± 0.03 eV
2. C=CPCS/C(C)=C\O; ΔE +1.36 ± 0.03 eV
3. C/C(C=O)=C(\C)PCS; ΔE +0.74 ± 0.03 eV
4. C=S.CC1=COPC1C; ΔE +1.28 ± 0.03 eV
**CCCOC(N)=C=N**
1. C=CC.N=CC(N)=O; ΔE -1.19 ± 0.03 eV  (loss of propene)
2. CCCOC(=N)C=N; ΔE -1.29 ± 0.03 eV  ([1,3] hydrogen shift)
3. CCC=O.NC#CN; ΔE +0.62 ± 0.02 eV
4. CCCO.N=C=C=N; ΔE +1.26 ± 0.03 eV
5. CCCOC(N)C#N; ΔE -1.32 ± 0.03 eV  ([1,3] hydrogen shift)
**CC/C=C(\C)C(=N)C=O**
1. C/C=C/C(C)=C(/N)C=O; ΔE -0.28 ± 0.03 eV  ([1,5] hydrogen shift)
2. C/C=C\CC.N#CC=O; ΔE +0.84 ± 0.03 eV
**C/C(=N\NC=O)C(C)O**
1. C/C(=N\N=C\O)C(C)O; ΔE +0.30 ± 0.03 eV  ([1,3] hydrogen shift)
2. C/C(O)=C(/C)NNC=O; ΔE +0.42 ± 0.03 eV  ([1,3] hydrogen shift)
3. C=C/C(C)=N/NC=O.O; ΔE +0.67 ± 0.03 eV  (loss of water)
4. C=O.CC(=[N+]=[N-])C(C)O; ΔE +1.98 ± 0.03 eV  (loss of formaldehyde)
5. C=C(N=N)C(C)O.C=O; ΔE +2.32 ± 0.03 eV  (loss of formaldehyde)
**C1C[SiH2]CO1.C=C(N)[SiH2]Br**
1. C=C(N)[SiH2]OC[SiH2]CCBr; ΔE -0.51 ± 0.03 eV
2. C=C(N[SiH2]CCOC)[SiH2]Br; ΔE -1.05 ± 0.03 eV
3. N[C@H](C[C@@H]1OCC[SiH2]1)[SiH2]Br; ΔE -0.80 ± 0.03 eV  (addition)
**CC(C)(C)C1C=CC(C2CCC2)=[O+]1**
1. CC(C)(C)C1C=[O+]C(C2CCC2)=C1; ΔE +0.88 ± 0.02 eV  ([1,5] shift of a group)
2. C1=CCC1.CC(C)(C)C1C=CC=[O+]1; ΔE +1.72 ± 0.02 eV